Computed barriers for different R in [R]CBr with dimethylborane (gas phase, electronic energies; reactants and products apart; lowest routes found; ±0.02 eV)

R = vinyl: C=CCBr.CBC → C=CC(Br)B(C)C.[H][H]

| R | barrier relative to R = H (eV) | reaction energy (eV) |
|---|---|---|
| methyl | 0.00 | 0.00 |
| H | 0.00 | 0.01 |
| dihydroxyboryl | 0.07 | -0.06 |
| trifluoromethoxy | 0.08 | -0.12 |
| chloromethyl | 0.17 | -0.04 |
| vinyl | 0.18 | -0.04 |
| methoxymethyl | 0.19 | -0.03 |
| tert-butyl | 0.22 | 0.10 |
| 4-pyridyl | 0.25 | -0.04 |
(R = H: 1.23 eV)